Computed reactions and their energies (gas phase, no zero-point energy; relative to separate molecules; ±0.03 eV)

From C=CC(=O)OC.C=[N+](C)[O-]

| product | reaction energy (eV) |
|---|---|
| COC(=O)C1CCN(C)O1 | -1.22 |
| COC(=O)C1CON(C)C1 | -1.28 |
| C=CC(=O)OCN(C)OC | -0.57 |


From COC(=O)/C=C/CC(=O)O.O=[O+][O-]

| product | reaction energy (eV) |
|---|---|
| COC(=O)[C@H]1OOO[C@@H]1CC(=O)O | -2.25 |


From COC(=O)/C=C/N.O=[O+][O-]

| product | reaction energy (eV) |
|---|---|
| COC(=O)C(C=N)OOO | -1.57 |